Calculated reactions, lowest barriers found (gas phase, electronic energies; products apart; closed-shell steps only; machine-learned potential)

product, barrier, reaction energy (kcal/mol)

Reactions of CC(=O)CSSCc1ccc(C)cc1
CC(=O)C=S.Cc1ccc(CS)cc1	63.7 ± 1.0	32.1 ± 1.0
CC(=O)CS.Cc1ccc(C=S)cc1	71.4 ± 1.0	25.0 ± 1.0

Reactions of NCCSSCOc1ccccc1
C=CSSCOc1ccccc1.N	65.5 ± 0.9	16.0 ± 0.9

Reactions of FC(F)(F)CSSCC1CC1
FC(F)(F)C=S.SCC1CC1	68.3 ± 0.8	35.2 ± 0.8
C=CCCSSCC(F)(F)F	71.3 ± 0.8	-4.7 ± 0.8
F.FC(F)=CSSCC1CC1	72.7 ± 0.8	31.1 ± 0.8
FC(F)(F)CS.S=CC1CC1	72.9 ± 2.1	24.4 ± 0.8

Reactions of NC(=O)CSSCC(N)=O
N=C(O)CSSCC(N)=O	50.9 ± 0.7	13.3 ± 0.7
N.NC(=O)CSSC=C=O	74.7 ± 0.7	37.8 ± 0.7
C=S.NC(=O)CSC(N)=O	76.7 ± 0.7	28.7 ± 0.7
CSSCC(N)=O.N=C=O	90.9 ± 0.7	17.0 ± 0.7

Reactions of CCCSSCC1CC1
C/C=C/CSSCCC	69.1 ± 2.1	-9.0 ± 0.6
CCCS.S=CC1CC1	70.8 ± 0.6	25.0 ± 0.6
CCC=S.SCC1CC1	72.1 ± 0.6	27.5 ± 0.6
C=CC.SSCC1CC1	76.9 ± 0.7	24.9 ± 0.6
CC/C=C\SSCCC	80.4 ± 2.1	-7.9 ± 0.6

Reactions of COc1ccc(CSSC)cc1
COc1ccc(C=S)cc1.CS	68.9 ± 0.8	24.1 ± 0.8
C=S.COc1ccc(CS)cc1	72.7 ± 0.8	34.8 ± 0.8
CSSC[C@@H]1C=C[C@]2(C=C1)CO2	95.9 ± 0.9	37.5 ± 0.8
C=O.CSSCc1ccccc1	109.9 ± 0.9	12.9 ± 0.8

Reactions of CN(C)CSSCBr
CN(C)CS.S=CBr	69.9 ± 0.6	28.3 ± 0.6
CN(C)SCSCBr	69.9 ± 0.6	13.3 ± 0.6
CN(C)C=S.SCBr	72.1 ± 2.1	10.7 ± 0.6
CN(C)CSC(S)Br	98.7 ± 2.1	12.0 ± 0.6

Reactions of CCSSCc1ccc(C)cc1
CC=S.Cc1ccc(CS)cc1	74.1 ± 0.9	29.9 ± 0.8